Calculated reactions (gas phase, electronic energies; closed-shell steps only)

reaction, barrier (eV)
O=CC(=O)c1ccc(C(F)(F)F)cc1>>O[C]c1ccc(C(F)(F)F)cc1.[C-]#[O+]  2.62 ± 0.04
O=CC(=O)c1ccc(C(F)(F)F)cc1>>O=CC(=O)C1(F)C=CC(=C(F)F)C=C1  4.49 ± 0.04
O=C(S)C(=O)CF>>O=C1SC1(O)CF  1.29 ± 0.02
O=C(S)C(=O)CF>>OC1(CF)OC1=S  1.47 ± 0.02
O=C(S)C(=O)CF>>O=C(CF)C(O)=S  1.61 ± 0.02